Isomers, calculated energies in kcal/mol (gas phase, electronic energies; best shapes found; from a machine-learned potential)

isomer,energy
C#C[C@H]1CCNC(=O)[C@@H](C=C)C1,0.0
C#C[C@@H](C=C)C[C@H](C=C)C(N)=O,12.5 ± 0.8
C#C[C@@H](C=C)C[C@H](C=C)C(=N)O,27.2 ± 0.8

isomer,energy
O=N[C@@]1(Br)C[C@H]2CCO[C@@H]1O2,0.0
C=C[C@@H]1C[C@](Br)(N=O)[C@H](O)O1,8.7 ± 0.8
O=N[C@@]1(Br)C=CCCO[C@@H]1O,10.8 ± 0.8
C[C@](Br)(N=O)[C@H]1OC=CCO1,11.1 ± 0.8
[O-]/[N+](Br)=C1\C[C@H]2CCO[C@@H]1O2,12.8 ± 0.8
O=NOCCC1CC(Br)=CO1,17.0 ± 0.8
O=N[C@]1(Br)[C]OCC[C@@H](O)C1,61.6 ± 0.8

isomer,energy
C=C1COC=C(C)CO1,0.0
C=C1CO[C@@]2(C)CO[C@@H]12,0.9 ± 0.4
C=C(CO)C1OC=C1C,14.7 ± 0.4
C=C(CO)C1OCC1=C,17.2 ± 0.4

isomer,energy
COC(=O)C(Br)CCC(F)F,0.0
COC(=O)[C@@H](Br)C[C@@H](F)CF,10.3 ± 0.8
CO/C(O)=C(/Br)CCC(F)F,24.4 ± 0.8

isomer,energy
CNC(=O)/C(C)=C\OCO,0.0
CN/C(OCO)=C(\C)C=O,9.2 ± 0.7
C/N=C(O)\C(C)=C/OCO,16.7 ± 0.7

isomer,energy
OCC(F)=C=C=C=S,0.0
FC1(C#CC=S)CO1,3.4 ± 0.6
FC1=C=C(C=S)OC1,13.1 ± 0.6
FC(=C=C1CO1)C=S,14.0 ± 0.6
FC1=C=C=CSOC1,21.8 ± 0.6
FSC=C=C=C1CO1,33.3 ± 0.6
C=[O+]C(F)=C=C=C[S-],39.1 ± 2.1

isomer,energy
C=C(F)C(=O)CN,0.0
OC1=C(F)CNC1,5.6 ± 0.5
C=C(F)C1(O)CN1,19.9 ± 0.5
C[C@@]1(F)O[C@]12CN2,34.1 ± 0.5
C=[NH+][C-](O)C(=C)F,36.9 ± 0.5

isomer,energy
CCC(C)(N)Br,0.0
CCCC(N)Br,3.8 ± 0.4
CCC(Br)CN,7.6 ± 0.4
CC(Br)CCN,8.5 ± 0.4

isomer,energy
C=C[C@@H]1C[C@H](B(O)O)CC[SiH2]1,0.0
C=C1CC[C@@H](B(O)O)C[C@@H]1[SiH3],2.4 ± 0.8
C=C[C@]1([SiH3])CC[C@@H](B(O)O)C1,10.9 ± 0.8
C=C[C@@H]([SiH3])C[C@H]1CCOB1O,18.6 ± 0.8
C=C[C@@H]([SiH3])C[C@@H](C=C)B(O)O,23.3 ± 0.8

isomer,energy
C=CC(N)CC(C=C)S(C)=O,0.0
C=C[C@@H](N)C[C@H](C=C)OSC,1.4 ± 0.8
C=CC(N)C/C=C/COSC,3.8 ± 0.8
C=C[C-](CC(N)C=C)[S+](C)O,22.3 ± 0.8